Reactions found by calculation (gas phase, electronic energies; relative to the pair in contact; products in contact; ±0.4 kcal/mol)

C/N=[CH:1]/[NH-:2].C[OH:3] → C/N=[C-:1]/[NH2:2].C[OH:3] (exchange): broken C1–H4, H5–O3; formed N2–H5, H4–O3; activation energy 24.2 kcal/mol; reaction energy +23.6 kcal/mol

C/N=C/[NH-:1].[CH3:2][OH:3] → C/N=C/[NH2:1].[CH2-:2][OH:3] (exchange): broken H4–O3, C2–H5; formed N1–H4, O3–H5; activation energy 69.5 kcal/mol; reaction energy +48.4 kcal/mol